Easiest reactions found, calculated (gas phase, electronic energies; relative to separate molecules; products apart, ions in contact; machine-learned potential)

From C=C.F
* CCF, energy change -66 ± 1 kJ/mol, barrier 199 ± 1 kJ/mol  (addition)
* C=CF.[H][H], energy change 93 ± 1 kJ/mol, barrier 419 ± 1 kJ/mol

From C=C1C(=O)C1C.CN(C=O)C=O
* CC1=C(CC(O)N(C)C=O)C1=O, energy change -94 ± 4 kJ/mol, barrier 142 ± 4 kJ/mol  (addition)
* CC1=C(OC(=O)N(C)C=O)C1C, energy change -92 ± 4 kJ/mol, barrier 191 ± 4 kJ/mol  (addition)
* CC1C(O)=C1CC(=O)N(C)C=O, energy change -84 ± 4 kJ/mol, barrier 195 ± 4 kJ/mol  (addition)

From C=CN(C)C.FB(F)F
* CN(C)C(CF)B(F)F, energy change 117 ± 3 kJ/mol, barrier 205 ± 3 kJ/mol

From C[C@@H]1C[C@](Br)(ON)CO1
* Br.CC1CC(ON)=CO1, energy change 99 ± 3 kJ/mol, barrier 147 ± 3 kJ/mol  (loss of hydrogen bromide)
* CC(CC(=O)Br)OCN, energy change -167 ± 3 kJ/mol, barrier 241 ± 9 kJ/mol
* C[C@H]1OC[C@H](ON)[C@@H]1Br, energy change 17 ± 3 kJ/mol, barrier 260 ± 3 kJ/mol
* CC1C=C(ON)C[OH+]1.[Br-], energy change 223 ± 3 kJ/mol, barrier 313 ± 3 kJ/mol  (loss of bromide)

From CCC1=CC(=O)C=CC1(N)[O-]
* CCC1=CC([O-])=CC(N)C1=O, energy change -27 ± 3 kJ/mol, barrier 66 ± 3 kJ/mol  ([1,2] shift of a group)
* CCC1(N)C=C([O-])C=CC1=O, energy change -29 ± 3 kJ/mol, barrier 71 ± 3 kJ/mol  ([1,2] shift of a group)
* CC/[C-]=C/C(=O)/C=C\C(N)=O, energy change 94 ± 3 kJ/mol, barrier 135 ± 3 kJ/mol  (ring opening)
* C=CC(=O)/C=C(/CC)C(=N)[O-], energy change -7 ± 3 kJ/mol, barrier 150 ± 3 kJ/mol
* CC1(CN)C=C([O-])C=CC1=O, energy change -31 ± 3 kJ/mol, barrier 335 ± 9 kJ/mol
* CCN.O=C1C=C=C([O-])C=C1, energy change 142 ± 3 kJ/mol, barrier 450 ± 3 kJ/mol

From NC[C@@H](C[N+](=O)[O-])[C@@H]1CO1
* C=C(CN)C1CO1.O=NO, energy change 79 ± 3 kJ/mol, barrier 222 ± 3 kJ/mol
* [O-][N+]1(O)CC(C2CO2)CN1, energy change 121 ± 3 kJ/mol, barrier 230 ± 3 kJ/mol
* NCC1C[NH+]([O-])OCC1=O, energy change -20 ± 3 kJ/mol, barrier 230 ± 3 kJ/mol
* [NH2+]=C[C@@H](CN([O-])O)[C@@H]1CO1, energy change 221 ± 9 kJ/mol, barrier 232 ± 9 kJ/mol  ([1,5] hydrogen shift)
* NC[C@H]1C[N+](=O)O[C@@H]1C[O-], energy change 201 ± 9 kJ/mol, barrier 242 ± 9 kJ/mol
* NC[C@H]1CN(O)O[C@]12CO2, energy change 15 ± 3 kJ/mol, barrier 267 ± 9 kJ/mol
* NC[C@@H](CON=O)[C@@H]1CO1, energy change 14 ± 3 kJ/mol, barrier 272 ± 3 kJ/mol  ([1,2] shift of a group)
* NC[C@@H](/C=[N+](/[O-])O)[C@@H]1CO1, energy change 65 ± 3 kJ/mol, barrier 290 ± 3 kJ/mol  ([1,3] hydrogen shift)
* NC[C@H]1CN2OCO[C@H]1O2, energy change -34 ± 3 kJ/mol, barrier 303 ± 3 kJ/mol